Computed reactions, easiest found (electronic energies, gas phase; products apart; from a machine-learned potential, ±0.6 kcal/mol)

From COC(F)/N=N/C(=O)F
→ C=O.O=C(F)N/N=C\F: Ea = 42 kcal/mol; ΔE = -3 kcal/mol
→ C=O.O=C(F)N/N=C/F: Ea = 43 kcal/mol; ΔE = -2 kcal/mol